Computed reactions, easiest found (gas phase, electronic energies; reactants and products apart; closed-shell steps only)

product, barrier, reaction energy (kcal/mol)

C=CC(C)=S.N#C[SiH](O)F
CC1=CCN=C([SiH](O)F)S1	14 ± 1	-18 ± 1
C/C=C(/C)S[Si](O)(F)C#N	17 ± 1	-44 ± 1
C/C(S)=C/C[Si](O)(F)C#N	21 ± 1	-33 ± 1
C=CC(=C)SC(=N)[SiH](O)F	27 ± 1	1 ± 1
C/C=C(/C)SO[SiH](F)C#N	50 ± 2	0 ± 1

C=C1CCO/C(=C\C)C1CN
C=C1CC[C@H](C)C(=O)[C@H]1CN	65 ± 2	-21 ± 1
C=C1CCO[C@]2(CC)NC[C@H]12	67 ± 1	3 ± 1
C[C@H]1C[C@@]23CCO[C@@]12[C@H]3CN	82 ± 2	29 ± 1
C[C@H]1C[C@@]23CCO[C@@]12[C@@H]3CN	83 ± 2	30 ± 1

C=C1NC2=C([C@H]1C)[C@@H](N)C2
C=C1NC(=C)C(C)/C1=C\N	20 ± 1	-30 ± 1
C=C1NC(=C)C(C)/C1=C/N	38 ± 1	-30 ± 1
C=[C-]/[NH+]=C1/CC(N)/C1=C\C	48 ± 1	43 ± 1
C=C1NC(CC=N)=CC1C	49 ± 1	-27 ± 1
CC1=NC2=C([C@H]1C)[C@@H](N)C2	68 ± 1	-5 ± 1
C=C1NC(C)=C(C=N)C1C	79 ± 1	-36 ± 1

B/C=C(/N=S)C(C)C
CC(C)C1=N[S+]2[BH2-]C12	14 ± 2	-26 ± 2
BC=C=NS.C=CC	40 ± 2	12 ± 2